Lowest calculated barriers found (electronic energies, gas phase; reactants and products apart; from a machine-learned potential, ±0.6 kcal/mol)

N#C[C@@]1(CF)O[C@@H]1N

| product | barrier (kcal/mol) | reaction energy (kcal/mol) |
|---|---|---|
| N#CC(O)(C=N)CF | 28 | -12 |
| C=C(C#N)OC=N.F | 40 | -1 |
| N#CC(N)C(=O)CF | 43 | -17 |
| N#C/C(=C\F)C(N)O | 67 | -14 |
| N#C[C@@]1(F)CO[C@@H]1N | 76 | -3 |

---

CC1CBN1.OC1CC(=S)C1

| product | barrier (kcal/mol) | reaction energy (kcal/mol) |
|---|---|---|
| CC1CB(CC(=S)CCO)N1 | 47 | -38 |
| C[C@@H](O)CC(=S)N1BC[C@@H]1C | 64 | -39 |

---

CC1(O)COCCN1

| product | barrier (kcal/mol) | reaction energy (kcal/mol) |
|---|---|---|
| CC(=O)COCCN | 46 | 10 |
| CC1=NCCOC1.O | 53 | 13 |
| CC1(O)[CH-]OCC[NH2+]1 | 74 | 68 |
| COCCNC(C)=O | 82 | -5 |
| C.O=C1COCCN1 | 83 | 0 |
| CC1(CO)NCCO1 | 83 | 3 |
| C.OC1=NCCOC1 | 105 | 10 |
| OC1CNCCOC1 | 127 | 14 |